Isomers by computed energy, kcal/mol (gas phase, no zero-point energy; best shapes found; from a machine-learned potential, ±0.6 kcal/mol)

CC=C=C(CCC)C(C)=O < CC#C/C(CCC)=C(/C)O < CC#C/C(=C\CC)C(C)O < C=C(O)C(C#CC)CCC < C=C=C=C(CCC)C(C)O
0.0, 6.5, 13.5, 15.2, 26.7

---

CC(=O)C(=S)C=C=O < C#CSC(=O)C(C)=O < C#COC(=S)C(C)=O < C#COC(=S)C(=C)O
0.0, 22.8, 47.6, 50.8

---

CC[C@H]1CB[C@@H](C)[C@H]1O < B[C@@H]1CC[C@@H](O)[C@H]1CC < BC[C@H](CC)[C@H](O)C=C < BC[C@H](CC)[C@@H]1O[C@H]1C
0.0, 10.9, 22.2, 33.9

---

CCC1=C(C)OCC1SC < CC/C(C(C)=O)=C(/C)SC < C=C(SC)/C(CC)=C(/C)O < C=C(O)/C(CC)=C(\C)SC < C=C(O)C(CC)C(=C)SC
0.0, 0.3, 7.8, 12.0, 14.9